Isomers by computed energy, kcal/mol (gas phase, no zero-point energy; best shapes found; ±0.6 kcal/mol)

| isomer | energy |
|---|---|
| NC1CO/C1=C/C=O | 0 |
| C=CC(=O)[C@H]1O[C@H]1N | 3 |
| NCC(=O)C1=CCO1 | 11 |
| N=CO/C=C1\CCO1 | 14 |
| N=CC(O)C1=CCO1 | 18 |
| NC(O)/C=C1\C=CO1 | 20 |
| NC(O)/C=C1/C=CO1 | 21 |
| N[C@@H]1O[C@@H]1C1=CCO1 | 29 |

---

| isomer | energy |
|---|---|
| C[C@@H](N)C#C[C@H](N)O | 0 |
| C[C@@H](N)/C=C1/O[C@H]1N | 2 |
| CC([NH3+])C#C[C-](N)O | 58 |